Computed reactions, easiest found (gas phase, no zero-point energy; reactants and products apart; closed-shell steps only; machine-learned potential)

**NCC(=O)OC=C=O**

| product | barrier (kJ/mol) | reaction energy (kJ/mol) |
|---|---|---|
| N/C=C1/OCC(=O)O1 | 254 ± 3 | -43 ± 2 |
| NC[C]OC(=O)C=O | 262 ± 2 | 231 ± 2 |
| N/C=C(/O)OC=C=O | 327 ± 2 | 123 ± 2 |
| NC=C=O.O=C=CO | 329 ± 2 | 202 ± 2 |

**CN=C1COC1.NN1[C@@H]2CC[C@@H]21**

| product | barrier (kJ/mol) | reaction energy (kJ/mol) |
|---|---|---|
| C/N=C(/COC)NN1[C@@H]2CC[C@@H]21 | 263 ± 4 | -122 ± 4 |

**C/C=N/CC#N.O=CC1=CC1=O**

| product | barrier (kJ/mol) | reaction energy (kJ/mol) |
|---|---|---|
| C/C=N/CC(=N)C1C(=O)C1=C=O | 153 ± 4 | -73 ± 4 |
| C/C=N/CC(=N)OC1=C=C1C=O | 192 ± 4 | 114 ± 4 |
| C/C=N/C=C=NC1(O)C=C1C=O | 194 ± 4 | 61 ± 4 |
| C/C=N/[C@@H](C#N)[C@H]1C(O)=C1C=O | 206 ± 4 | -66 ± 4 |

**C=C(/C=N/C)N(C)O**

| product | barrier (kJ/mol) | reaction energy (kJ/mol) |
|---|---|---|
| C/N=C/C(C)=[N+](\C)[O-] | 137 ± 2 | -25 ± 2 |
| C/N=C(/C=N/C)CO | 222 ± 2 | -138 ± 2 |
| C=NC(=C)/C=N/C.O | 249 ± 2 | -79 ± 2 |
| C=N/C=C(\C)N(C)O | 327 ± 2 | 7 ± 2 |

**[NH2+]=C1C=CC(=C/C=C/O)C=C1**

| product | barrier (kJ/mol) | reaction energy (kJ/mol) |
|---|---|---|
| N=C1C=CC(/C=C\C=[OH+])=CC1 | 380 ± 3 | 215 ± 3 |

**B/C=C\NC.BrCCC1=CS1**

| product | barrier (kJ/mol) | reaction energy (kJ/mol) |
|---|---|---|
| C[N+]1=C[C@@H]([C@H]2S[C@@H]2CCBr)[BH2-]1 | 38 ± 3 | -265 ± 3 |

**C[C@@H]1C[C@@H]1C=O**

| product | barrier (kJ/mol) | reaction energy (kJ/mol) |
|---|---|---|
| C=CC/C=C\O | 149 ± 1 | 21 ± 1 |
| C/C=C\C=C/O | 280 ± 1 | 1 ± 1 |
| CC1C/C1=C\O | 312 ± 1 | 84 ± 1 |

**NNC(=O)C1=NCOC1**

| product | barrier (kJ/mol) | reaction energy (kJ/mol) |
|---|---|---|
| N/N=C(/O)C1=NCOC1 | 207 ± 3 | 44 ± 3 |
| C=NC(C=O)C(=O)NN | 267 ± 3 | 38 ± 3 |
| O=C1NNC12COCN2 | 267 ± 3 | 74 ± 3 |
| NN/C([O-])=C1/COC=[NH+]1 | 289 ± 3 | 136 ± 3 |
| NN/C(O)=C1\COC=N1 | 359 ± 3 | 62 ± 3 |

**B/C(CO)=C(\C)C=C**

| product | barrier (kJ/mol) | reaction energy (kJ/mol) |
|---|---|---|
| C=C1[BH2-][OH+]CC=C1C | 183 ± 2 | -56 ± 2 |
| BC1(CO)CC=C1C | 189 ± 2 | 44 ± 2 |
| BC1=C(C)C(C)OC1 | 221 ± 2 | -65 ± 2 |
| BC(=C\O)/C(C)=C/C | 260 ± 2 | -43 ± 2 |

**NCCC(=C=O)C(N)O**

| product | barrier (kJ/mol) | reaction energy (kJ/mol) |
|---|---|---|
| NC=O.NCCC#CO | 168 ± 3 | 127 ± 3 |
| N.NCCC(=C=O)C=O | 176 ± 3 | 16 ± 3 |
| N[C@@H](O)[C@H]1CCNC1=O | 198 ± 3 | -157 ± 3 |
| N=CC(=C=O)CCN.O | 200 ± 3 | 34 ± 3 |
| NCC[C@@H]1C(=O)O[C@H]1N | 273 ± 3 | -78 ± 3 |
| NCC[C@@H]1C(=O)N[C@H]1O | 275 ± 3 | -63 ± 3 |

**N/C=C(/S)CO.N=CC(=O)ON**

| product | barrier (kJ/mol) | reaction energy (kJ/mol) |
|---|---|---|
| NOC(=O)[C@@H](N)[C@@H](N)C(=S)CO | 28 ± 4 | -90 ± 4 |
| NOC(=O)CNC(N)C(=S)CO | 80 ± 4 | -81 ± 4 |
| NOC(=O)[C@@H](N)[C@@H](N)/C(S)=C/O | 114 ± 4 | -109 ± 4 |

**C[C@@]12NN[C@@H]1CON2**

| product | barrier (kJ/mol) | reaction energy (kJ/mol) |
|---|---|---|
| CC1=NOCC1NN | 222 ± 2 | -70 ± 2 |